Isomers by computed energy, kJ/mol (gas phase, electronic energies; best shapes found; from a machine-learned potential, ±2 kJ/mol)

| isomer | energy |
|---|---|
| CONCC(=N)C=O | 0 |
| CONCC1=CON1 | 253 |
| CONCC1[C]ON1 | 399 |